Computed reactions, easiest found (gas phase, no zero-point energy; relative to separate molecules; products apart, ions in contact; closed-shell steps only; from a machine-learned potential)

From C#CC([SiH3])C#CNC
- C=C1C(=C=NC)C1[SiH3]: activation energy 45.2 ± 0.6 kcal/mol   energy change -5.7 ± 0.6 kcal/mol
- C#C/C([SiH3])=C\[C]NC: activation energy 59.9 ± 0.6 kcal/mol   energy change 4.6 ± 0.6 kcal/mol
- CN[C][C@]12C=C1[C@H]2[SiH3]: activation energy 62.3 ± 0.6 kcal/mol   energy change 46.9 ± 0.6 kcal/mol
- C#C/C=C([SiH3])\C=N/C: activation energy 72.9 ± 0.6 kcal/mol   energy change -21.4 ± 0.6 kcal/mol

* * *

From COC(O)N=N.N#CC1CCS1
- COC(O)[N-]N.N#CC1=[S+]CC1: activation energy 40.0 ± 2.2 kcal/mol   energy change 29.2 ± 2.2 kcal/mol

* * *

From C1=CCN=C1.S=C1CC1(S)Br
- S[C@]1(Br)C[C@]12SN1C=C[C@@H]2C1: activation energy 15.4 ± 0.8 kcal/mol   energy change -19.0 ± 0.8 kcal/mol
- S[C@]1(Br)C[C@@H]1S[C@H]1C=CC=N1: activation energy 19.0 ± 0.8 kcal/mol   energy change -29.5 ± 0.8 kcal/mol
- S[C@]1(Br)C[C@H]1S[C@H]1C=CN=C1: activation energy 19.0 ± 0.8 kcal/mol   energy change -26.7 ± 0.8 kcal/mol
- S[C@]1(Br)C[C@@]1(S)[C@H]1C=CN=C1: activation energy 21.9 ± 0.8 kcal/mol   energy change -28.1 ± 0.8 kcal/mol

* * *

From C=CSOCCNC(=O)O
- CC=S.O=CCNC(=O)O: activation energy 38.0 ± 0.7 kcal/mol   energy change -4.5 ± 0.7 kcal/mol
- C=CSOCCN.O=C=O: activation energy 46.3 ± 0.7 kcal/mol   energy change 6.4 ± 0.7 kcal/mol
- C=CSOCCN=C(O)O: activation energy 54.7 ± 0.7 kcal/mol   energy change 19.2 ± 0.7 kcal/mol
- C=CSOCCN=C=O.O: activation energy 61.1 ± 0.7 kcal/mol   energy change 24.6 ± 0.7 kcal/mol
- C=C=S.O=C(O)NCCO: activation energy 64.2 ± 0.7 kcal/mol   energy change 7.4 ± 0.7 kcal/mol
- C=CSOC.C=NC(=O)O: activation energy 93.6 ± 2.1 kcal/mol   energy change 36.4 ± 0.7 kcal/mol

* * *

From NC[C@H]1CN=CC[C@H]1O
- C=CNCC(C=O)CN: activation energy 58.0 ± 0.6 kcal/mol   energy change 15.0 ± 0.6 kcal/mol
- C=C1CN=CCC1O.N: activation energy 74.2 ± 0.6 kcal/mol   energy change 17.0 ± 0.6 kcal/mol
- NC[C@H]1CN[C]C[C@H]1O: activation energy 83.3 ± 0.6 kcal/mol   energy change 36.1 ± 0.6 kcal/mol
- C/C=N\CC(C=O)CN: activation energy 93.8 ± 0.6 kcal/mol   energy change 15.1 ± 0.6 kcal/mol
- NCCC/N=C\CC=O: activation energy 94.2 ± 0.6 kcal/mol   energy change 18.5 ± 0.6 kcal/mol
- C=N.OC1CC=NCC1: activation energy 110.2 ± 0.6 kcal/mol   energy change 25.6 ± 0.6 kcal/mol

* * *

From C=CC(O)/C(C)=N/O
- C=CC(O)/C(C)=[NH+]/[O-]: activation energy 58.7 ± 0.6 kcal/mol   energy change 10.6 ± 0.6 kcal/mol
- C=C/C(O)=C(/C)NO: activation energy 62.5 ± 0.6 kcal/mol   energy change 10.4 ± 0.6 kcal/mol
- C[C@H]1[C@@H](O)[C@]1(C)N=O: activation energy 72.0 ± 0.6 kcal/mol   energy change 20.4 ± 0.6 kcal/mol
- C=C=C/C(C)=N/O.O: activation energy 81.1 ± 0.6 kcal/mol   energy change 24.4 ± 0.6 kcal/mol
- C=C/C=C(\C)N=O.O: activation energy 85.9 ± 0.6 kcal/mol   energy change 20.9 ± 0.6 kcal/mol
- C/C=N\O.C=CC=O: activation energy 88.8 ± 0.6 kcal/mol   energy change 15.1 ± 0.6 kcal/mol
- C/C(C=O)=N\O.C=C: activation energy 89.3 ± 0.6 kcal/mol   energy change 14.1 ± 0.6 kcal/mol

* * *

From CO[C@]1(F)C[C@@]2(C)NC1=NS2
- COC1(F)CC(C)=[NH+]/C1=N\[S-]: activation energy 9.3 ± 0.8 kcal/mol   energy change -22.6 ± 0.8 kcal/mol
- COC1(F)CC(C)=S=NC1=N: activation energy 45.5 ± 2.1 kcal/mol   energy change -29.8 ± 0.8 kcal/mol

* * *

From CC(=O)NC=S.CC(N)(N)CO
- C[C@](O)(NC=S)N[C@](C)(N)CO: activation energy 41.3 ± 0.8 kcal/mol   energy change -0.3 ± 0.8 kcal/mol
- CC(N)(N)COC(C)(O)NC=S: activation energy 43.9 ± 0.8 kcal/mol   energy change -3.5 ± 0.8 kcal/mol
- CC(=O)NCSNC(C)(N)CO: activation energy 51.7 ± 0.8 kcal/mol   energy change -4.8 ± 0.8 kcal/mol
- CC(=O)NCSOCC(C)(N)N: activation energy 63.4 ± 0.8 kcal/mol   energy change 4.1 ± 0.8 kcal/mol
- C.CC(N)(CO)NC(=O)NC=S: activation energy 82.1 ± 0.8 kcal/mol   energy change -11.0 ± 0.8 kcal/mol